Calculated reactions (gas phase, electronic energies; products apart; ±0.6 kcal/mol)

C=C(O)[C:1]#C[CH:2](O)[CH2:3][NH2:4]>>C=C(O)[CH:1]=C=[CH:2]O.[CH2:3]=[NH:4]
broken C2–C3, N4–H5; formed C1–H5
barrier 49 kcal/mol; ΔE = 20 kcal/mol

C=C(O)[C:1]#[C:2]C(O)C[NH2:3]>>C=C(O)/[CH:1]=[C:2]1\C(O)C[NH:3]1
broken N3–H4; formed C1–H4, C2–N3
barrier 69 kcal/mol; ΔE = -13 kcal/mol

C=C(O)[C:1]#[C:2][CH:3](O)C[NH2:4]>>C=C(O)[CH:1]1[CH:2]=[C:3](O)C[NH:4]1
broken C3–H5, N4–H6; formed C1–N4, C1–H6, C2–H5
barrier 73 kcal/mol; ΔE = -29 kcal/mol

C=C([OH:1])[C:2]#[C:3]C(O)CN>>C=C1[O:1]/[C:2]1=[CH:3]/C(O)CN
broken O1–H4; formed O1–C2, C3–H4
barrier 73 kcal/mol; ΔE = 17 kcal/mol

C=[C:1](C#C[CH:3](O)CN)[OH:2]>>C=[C:1]=C=C=[C:3](O)CN.[OH2:2]
broken C1–O2, C3–H4; formed O2–H4
barrier 79 kcal/mol; ΔE = 28 kcal/mol

C=C(O)C#[C:1][CH:2](CN)[OH:3]>>C=C(O)C#[CH:1].NC[CH:2]=[O:3]
broken C1–C2, O3–H4; formed C1–H4
barrier 80 kcal/mol; ΔE = 17 kcal/mol